Computed activation energies (electronic energies, gas phase; relative to separate molecules; closed-shell steps only)

Start: CCC(C)B/C=C(\C)CCl
  B/C=C(\C)CCl.C=CCC   activation energy 29 ± 1 kcal/mol
  C=CC.CB/C=C(\C)CCl   activation energy 47 ± 1 kcal/mol  (loss of propene)
  CCB(/C=C(\C)CCl)CC   activation energy 50 ± 1 kcal/mol
  B[C@H](C(=C)CCl)[C@@H](C)CC   activation energy 67 ± 1 kcal/mol

---

Start: C=NCC[SiH3].OBC(F)S
  C=NCC[SiH2]OBC(F)S.[H][H]   activation energy 48 ± 1 kcal/mol
  C=NC[C@H]([SiH3])B(O)[C@@H](F)S.[H][H]   activation energy 53 ± 1 kcal/mol

---

Start: CNN/C=C/[NH2+][BH-](C=S)C(C)O
  C=S.CNN/C=C/NBC(C)O   activation energy 63 ± 1 kcal/mol

---

Start: C[C@]1(N)S[C@@H]2CN21
  C/C(N)=N\CC=S   activation energy 10 ± 1 kcal/mol
  C1=NC1.CC(N)=S   activation energy 45 ± 1 kcal/mol  (retro-[2+2] cycloaddition)

---

Start: CO[C@]1(S)C[C@H]1C
  CC1CC1=S.CO   activation energy 42 ± 1 kcal/mol  (loss of methanol)
  CCCC(=S)OC   activation energy 54 ± 1 kcal/mol
  COC(=S)C(C)C   activation energy 55 ± 1 kcal/mol
  CC1=C(S)C1.CO   activation energy 82 ± 1 kcal/mol  (loss of methanol)

---

Start: CC(=O)Cc1cccc(OO)c1
  CC(=O)CC1=CC2(CC=C1)OO2   activation energy 71 ± 1 kcal/mol
  C[C@H]1C=C2C=C(OO)C=C[C@H]2O1   activation energy 81 ± 1 kcal/mol
  O=C1CC2=C[C@H](OO)C=C[C@H]2C1   activation energy 98 ± 2 kcal/mol